[1,3] hydrogen shift: 10 computed examples (gas phase, no zero-point energy; closed-shell steps only)

(reaction energy; kcal/mol)
N#CCC(=O)F → N#C/C=C(/O)F: 16.8 ± 0.4
C/N=C1/CNCC1C → CNC1=CNCC1C: 2.4 ± 0.6
C=C(F)[C@@](N)(S)[C@@H]1CN1 → C=C(F)[C@@]([NH3+])([S-])[C@@H]1CN1: 14.0 ± 0.6
CN[C@@H](C)CS[C@H](F)CN → CNC(C)CS[C-](F)C[NH3+]: 56.3 ± 0.7
C=CNC(=O)C#CNN → C=C/N=C(\[O-])C=C=[NH+]N: 37.5 ± 0.6
CS(=O)CC(=O)F → CS(=O)/C=C(\O)F: 11.7 ± 0.5
C#CN(O)C(C)=O → C#CN(O)C(=C)O: 25.6 ± 0.5
CC(=C=CNO)CN → C/C(=C/C=N/O)CN: -29.6 ± 0.6
O=C(F)C[SiH3] → O/C(F)=C\[SiH3]: 20.8 ± 0.3
COCC(=O)F → CO/C=C(/O)F: 26.1 ± 0.4